Calculated barriers (gas phase, electronic energies; relative to separate molecules; closed-shell steps only)

Reactions of N#CC1=CCCC1Br
* Br.N#CC1=CCC=C1, Ea = 161 ± 2 kJ/mol  (loss of hydrogen bromide)
* [C-]#[N+]C1=CCCC1Br, Ea = 248 ± 2 kJ/mol  ([1,2] shift of a group)

Reactions of C=C(C)C(O)(S)N=C(N)N
* C=C(C)/C(O)=N\C(=N)N.S, Ea = 94 ± 3 kJ/mol  (loss of hydrogen sulfide)
* C=C(C)C(=O)N=C(N)N.S, Ea = 102 ± 3 kJ/mol  (loss of hydrogen sulfide)
* C=C(C)C(O)([S-])NC(N)=[NH2+], Ea = 107 ± 3 kJ/mol  ([1,3] hydrogen shift)
* C=C(C)/C(S)=N\C(=N)N.O, Ea = 128 ± 3 kJ/mol  (loss of water)
* C=C(C)/C(S)=N/C(=N)N.O, Ea = 132 ± 3 kJ/mol  (loss of water)
* C=C(C)C(O)(S)NC(=N)N, Ea = 200 ± 3 kJ/mol  ([1,3] hydrogen shift)

Reactions of CC1C=CN=N1.Fn1osoc(=S)o1
* C[C@@H]1[C@@H]2C=NN1[C@]1(OSON(F)O1)S2, Ea = 88 ± 4 kJ/mol  ([4+2] cycloaddition)

Reactions of N=C1CCON1
* NC1=NOCC1, Ea = 208 ± 2 kJ/mol  ([1,3] hydrogen shift)
* C=CC(=N)NO, Ea = 330 ± 2 kJ/mol
* NC1=CCON1, Ea = 362 ± 2 kJ/mol
* CCONC#N, Ea = 421 ± 2 kJ/mol

Reactions of C[C@@H]1S[C@]1(O)C=O
* CC(S)C(=O)C=O, Ea = 172 ± 2 kJ/mol
* CC(S)C(O)=C=O, Ea = 195 ± 2 kJ/mol
* C=CS/C(O)=C\O, Ea = 207 ± 2 kJ/mol
* C/C=C(/O)SC=O, Ea = 220 ± 2 kJ/mol
* CC(O)(C=O)C=S, Ea = 226 ± 2 kJ/mol
* C/C=[S+]\C(O)=C/[O-], Ea = 227 ± 9 kJ/mol  (ring opening)
* C=CC(O)(S)C=O, Ea = 267 ± 2 kJ/mol

Reactions of CC#COC#CSCCC
* C=CC.CC#COC=C=S, Ea = 161 ± 3 kJ/mol  (loss of propene)
* CCC[S+]1[C-]=C1C(C)=C=O, Ea = 214 ± 3 kJ/mol
* C=C=C=[O+]/[C-]=C/SCCC, Ea = 243 ± 3 kJ/mol  ([1,6] hydrogen shift)

Reactions of CC(=O)O/C([O-])=C/CC#N
* C=C([O-])O/C(O)=C/CC#N, Ea = 115 ± 3 kJ/mol  ([1,5] hydrogen shift)

Reactions of NCN(CC=S)/C(F)=C/Br
* C=CS.N/C=N\C(F)=C\Br, Ea = 195 ± 3 kJ/mol
* NCN1CC(=S)C1(F)CBr, Ea = 263 ± 9 kJ/mol

Reactions of CCCCC(C)OC(C)=O
* C=CCCCC.CC(=O)O, Ea = 212 ± 2 kJ/mol  (loss of acetic acid)
* C/C=C/CCC.CC(=O)O, Ea = 219 ± 2 kJ/mol  (loss of acetic acid)
* CCCCC(C)C.O=C=O, Ea = 376 ± 2 kJ/mol  (loss of carbon dioxide)

Reactions of CCC12O[S+]1[C-]2C.C[C@@]12C[C@@H]1C2=S
* C=C(SSC1=C(C)CC1)C(=O)CC, Ea = 138 ± 9 kJ/mol

Reactions of CNN(C)CC(C)(F)OC
* C=C(CN(C)NC)OC.F, Ea = 202 ± 3 kJ/mol  (loss of hydrogen fluoride)
* CNN(C)/C=C(/C)OC.F, Ea = 214 ± 3 kJ/mol  (loss of hydrogen fluoride)
* C=C(F)CN(C)NC.CO, Ea = 331 ± 3 kJ/mol  (loss of methanol)

Reactions of CC(S)OC=N.S=C1BOC1
* CC(S)OC(N)/[S+]=C1\[BH-]2OC21, Ea = 148 ± 3 kJ/mol